Computed reactions, easiest found (electronic energies, gas phase; products apart)

{"reactant": "C#CC1=C(C)CSCC1", "reactions_kcal_mol": [{"product": "C=C=C1CCSCC1=C", "barrier": 51.5, "reaction_energy": 2.9, "error": 0.6, "type": "[1,5] hydrogen shift"}, {"product": "C#CC(=C)C(=C)C.C=S", "barrier": 53.1, "reaction_energy": 46.4, "error": 0.7, "type": "retro-[4+2] cycloaddition"}, {"product": "C#C/C(=C/CS)C(=C)C", "barrier": 67.6, "reaction_energy": 20.9, "error": 2.1}, {"product": "C#CC(CC=S)C(=C)C", "barrier": 71.1, "reaction_energy": 25.0, "error": 0.6}, {"product": "C#C[C@]12CCSC[C@H]1C2", "barrier": 75.8, "reaction_energy": 12.9, "error": 2.1}, {"product": "C#C/C(C=C)=C(\\C)CS", "barrier": 76.7, "reaction_energy": 17.6, "error": 0.6}]}
{"reactant": "C=C1C(=O)/C1=N\\N=C=O", "reactions_kcal_mol": [{"product": "C=C1C2=C1OC(=O)N=N2", "barrier": 33.2, "reaction_energy": 29.6, "error": 0.7, "type": "ring closure (ring of 6)"}]}